Loss of formaldehyde, calculated (gas phase, no zero-point energy; relative to separate molecules; products apart, ions in contact; closed-shell steps only; machine-learned potential)

barrier, reaction energy in kcal/mol
COC/[NH+]=C(/C)COC>>C=O.C=[NH+]C(C)COC  33.6 ± 0.6  13.1 ± 0.6
C=NC(N)(N=C)OC>>C=N/C(N)=N/C.C=O  40.6 ± 0.6  2.6 ± 0.6
CC#COC#CC(C)CO>>C=O.CC#COC=C=CC  43.5 ± 0.4  7.6 ± 0.4
C=C[C@](C)(CO)[C@@H](C)F>>C/C=C(\C)C(C)F.C=O  44.2 ± 0.6  18.5 ± 0.6
C=CCC1CO1.C=[O+][O-]>>C=CCC=O.C=O.C=O  47.1 ± 2.0  -91.0 ± 0.4
NCCC(C=O)OCO>>C=O.NCCC(O)C=O  50.1 ± 0.6  14.6 ± 0.6
CN(OCO)C(O)Cl>>C=O.CN(O)C(O)Cl  53.8 ± 0.6  14.6 ± 0.6
COC(F)(/C=C/N)C[SiH3]>>C=O.NC/C=C(\F)C[SiH3]  54.4 ± 0.6  23.6 ± 0.6
CO[C@]1(Cl)C[C@H](C)CC1=O>>C=O.CC1CC(O)=C(Cl)C1  63.5 ± 0.7  21.1 ± 0.7
COC[C@H](C)C[C@@H](C)CO>>C=O.CCCC(C)COC  94.4 ± 0.4  19.3 ± 0.4
CC(C)[C@H]1O[C@@H]1CCO>>C=O.CC(C)[C@H]1O[C@@H]1C  95.6 ± 0.4  19.7 ± 0.4
CC(=O)N[C@H]1O[C@@H]1CCO>>C=O.CC(=O)N[C@H]1O[C@@H]1C  100.4 ± 0.7  22.4 ± 0.7
C=C(CO)OC(C)(C)CCl>>C=COC(C)(C)CCl.C=O  102.5 ± 0.8  20.9 ± 0.7